Loss of ethane: 6 computed examples (gas phase, no zero-point energy; products apart; closed-shell steps only; machine-learned potential, ±0.5 kcal/mol)

barrier, reaction energy in kcal/mol
CCCC(C)(CC)CSC>>CC.CC/C=C(/C)CSC  113.7  19.3
CC[SiH](F)CC>>C/C=[SiH]/F.CC  91.5  56.8
CC[C@]1(S)C[C@@H](Br)CN[C@H]1O>>CC.O[C@@H]1NC[C@H](Br)CC1=S  83.0  22.7
CCC(N)(O)O>>CC.N=C(O)O  100.5  9.6
CCC(N)(O)O>>CC.NC(=O)O  76.2  -9.0
CCC(=S)C(O)CC>>CC.CCC(=S)C=O  93.5  17.2